Addition, calculated reaction energy (electronic energies, gas phase; relative to separate molecules; closed-shell steps only; ±3 kJ/mol)

(reaction energy; kJ/mol)
COCC(O)=S.O=NC#CCO → COCC(=O)SN(O)C#CCO: -86
C#CCOS(=O)(=O)OC.C=P → COS(=O)(=O)OC=C=CPC: -135
C/C=N/CN=N.C=NC1NC1=C → C=NC1N=C1CN(N)C/N=C/C: -97
C/N=C(/Cl)OCl.FC1=NC1Br → C=N[C@@](Cl)(OCl)[C@]1(F)N[C@H]1Br: -117
C/N=C/C(=O)O.C=C(C)OCC → C=N[C@@H](C[C@@H](C)OCC)C(=O)O: -63
CNC.COS(=O)(=O)OC → COS(=O)(O)(OC)N(C)C: +193